Easiest reactions found, calculated (gas phase, no zero-point energy; products apart; from a machine-learned potential, ±0.6 kcal/mol)

CO[C@@]1(N)N2C[C@@]21OC
1. CO[C]C/N=C(\N)OC; barrier 26.3 kcal/mol; reaction energy 4.4 kcal/mol
2. C=C(/N=C(/N)OC)OC; barrier 40.5 kcal/mol; reaction energy -44.3 kcal/mol
C=CCCC(=O)N=[N+]=[N-]
1. C=CCCc1nnno1; barrier 18.5 kcal/mol; reaction energy 13.2 kcal/mol
2. C=CCCN=C=O.N#N; barrier 27.4 kcal/mol; reaction energy -53.4 kcal/mol
3. O=C1CCC2CN2N=N1; barrier 58.4 kcal/mol; reaction energy 36.4 kcal/mol
4. C=CCC=C=O.[N-]=[N+]=N; barrier 62.2 kcal/mol; reaction energy 35.9 kcal/mol
5. CC1CC=C(N=[N+]=[N-])O1; barrier 72.4 kcal/mol; reaction energy 7.7 kcal/mol